Calculated reaction path (gas phase, electronic energies; ±0.02 eV)

O=CNCF → O/C=N/CF ([1,3] hydrogen shift)

Reactant (Å):
O -0.38 -0.22 -2.44
C 0.14 -0.15 -1.36
N -0.53 -0.21 -0.17
C 0.09 0.06 1.06
F 0.05 1.41 1.38
H 1.23 -0.05 -1.22
H -1.54 -0.21 -0.23
H -0.42 -0.46 1.87
H 1.13 -0.23 1.02

Transition state (Å), 2.06 eV above it:
O 0.88 1.21 -1.78
C 0.74 0.16 -1.05
N -0.01 0.46 -0.03
C -0.47 -0.42 0.97
F -1.71 -0.94 0.63
H 1.20 -0.79 -1.29
H 0.10 1.58 -0.77
H 0.20 -1.27 1.10
H -0.60 0.11 1.91

Product (Å), at +0.55 eV:
O 0.94 1.27 -1.68
C 0.61 0.32 -0.80
N -0.27 0.49 0.09
C -0.50 -0.62 0.96
F -1.78 -1.09 0.78
H 1.20 -0.58 -0.94
H 0.37 2.03 -1.49
H 0.18 -1.46 0.78
H -0.42 -0.28 2.00

Bond lengths, start to saddle to product (Å; atoms in order): N3-H7 1.01, 1.34, 2.29; O1-H7 2.50, 1.32, 0.97


CC(=O)N1CC(Cl)=C1C → C=C(Cl)/C(C)=N/C(C)=O (ring opening)

Reactant (Å):
C -1.57 -1.91 -0.68
C -0.21 -1.27 -0.60
O 0.83 -1.87 -0.80
N -0.22 0.08 -0.34
C -1.21 0.86 0.44
C -0.00 1.64 0.91
Cl 0.16 3.05 1.85
C 0.84 0.88 0.19
C 2.28 0.80 -0.11
H -1.49 -2.82 -1.27
H -2.31 -1.24 -1.11
H -1.90 -2.18 0.33
H -1.72 0.28 1.21
H -1.92 1.40 -0.18
H 2.68 -0.17 0.20
H 2.45 0.89 -1.18
H 2.80 1.60 0.41

Transition state (Å), 1.52 eV above it:
C -2.34 -1.00 0.36
C -1.46 0.22 0.34
O -1.72 1.25 0.92
N -0.34 0.11 -0.49
C 0.98 -1.34 -1.15
C 1.75 -0.20 -0.79
Cl 3.37 0.09 -1.26
C 0.87 0.64 -0.14
C 1.12 1.78 0.77
H -1.84 -1.81 0.89
H -3.27 -0.76 0.86
H -2.53 -1.34 -0.66
H 0.54 -1.95 -0.38
H 1.08 -1.81 -2.12
H 0.57 2.66 0.45
H 0.78 1.54 1.77
H 2.19 1.99 0.79

Product (Å), at -0.39 eV:
C -2.34 -0.67 1.16
C -1.65 0.43 0.40
O -2.00 1.59 0.43
N -0.63 -0.02 -0.44
C 1.37 -1.31 -1.97
C 1.57 -0.20 -1.25
Cl 3.06 0.68 -1.41
C 0.59 0.34 -0.28
C 1.09 1.23 0.82
H -1.61 -1.28 1.68
H -3.05 -0.24 1.85
H -2.85 -1.32 0.45
H 0.44 -1.84 -1.85
H 2.11 -1.67 -2.67
H 1.43 2.17 0.40
H 0.31 1.43 1.54
H 1.95 0.77 1.31

Bond lengths, start to saddle to product (Å; atoms in order): N4-C5 1.49, 2.06, 2.82